Computed activation energies (gas phase, electronic energies; closed-shell steps only)

reaction, barrier (kcal/mol)
C#CCCC(SC)C(=O)O>>CSC1CC=C=CC1(O)O,71.0 ± 0.7
C#CCCC(SC)C(=O)O>>C#CCCCSC.O=C=O,74.7 ± 0.7
OCC1=CN2CC2C1>>OCC1C=CCN=C1,44.7 ± 0.6
OCC1=CN2CC2C1>>OCC1=CCCN=C1,45.2 ± 0.6
OCC1=CN2CC2C1>>C=C/N=C\C(=C)CO,47.2 ± 2.1
OCC1=CN2CC2C1>>OCC1C=NC=CC1,53.9 ± 0.7